[R]CC=N with hydrazine: computed barriers against R (gas phase, no zero-point energy; reactants and products apart; closed-shell steps only; lowest routes found; from a machine-learned potential, ±0.4 kcal/mol)

R = methyl: CCC=N.NN → CC.N=CNN

| R | barrier (kcal/mol) | reaction energy (kcal/mol) |
|---|---|---|
| cyclopropyl | 72.2 | -10.3 |
| silyl | 69.1 | -11.4 |
| isopropyl | 82.2 | -10.5 |
| methyl | 83.7 | -10.1 |
| chloro | 58.6 | -10.6 |
| H | 77.2 | -12.2 |